Calculated reactions (electronic energies, gas phase; closed-shell steps only; machine-learned potential)

**FCCC(Cl)Br**

| product | barrier (kJ/mol) | kind |
|---|---|---|
| Br.FC/C=C/Cl | 244 ± 2 | loss of hydrogen bromide |
| Br.FC/C=C\Cl | 249 ± 2 | loss of hydrogen bromide |
| Cl.FC/C=C/Br | 266 ± 2 | loss of hydrogen chloride |
| C=CC(Cl)Br.F | 271 ± 2 | loss of hydrogen fluoride |
| Cl.F[C@H]1C[C@H]1Br | 336 ± 2 | loss of hydrogen chloride |
| FCC(Cl)CBr | 343 ± 2 |  |
| FCC[CH-][Br+]Cl | 348 ± 9 | [1,2] shift of a group |
| FCC(Br)CCl | 367 ± 2 |  |

---

**[C-]#[N+]CC(F)(F)F**

| product | barrier (kJ/mol) | kind |
|---|---|---|
| N#CCC(F)(F)F | 173 ± 2 | [1,2] shift of a group |
| FC(F)(F)C1C=N1 | 269 ± 2 |  |
| C=C(F)F.N#CF | 353 ± 2 |  |
| FC(F)(F)C1=NC1 | 386 ± 2 |  |
| [C-]#[N+]C(F)(F)CF | 407 ± 2 |  |

---

**COC(C)(N=C=O)SCO**

| product | barrier (kJ/mol) | kind |
|---|---|---|
| COC(=O)/N=C(/C)SCO | 159 ± 3 | [1,3] shift of a group |
| CO/C(C)=N\C=O.OC=S | 189 ± 3 |  |
| COC1(C)NC(=O)OCS1 | 234 ± 3 |  |
| C/C(=N/C=O)SCO.C=O | 239 ± 3 | loss of formaldehyde |
| C=O.COC(C)(S)N=C=O | 250 ± 3 | loss of formaldehyde |
| C/C(=N\C=O)SCO.C=O | 266 ± 3 | loss of formaldehyde |
| CO[C@]1(C)NC(=O)[C@H](O)S1 | 361 ± 3 |  |